Isomers, calculated energies in kJ/mol (gas phase, electronic energies; best shapes found; from a machine-learned potential, ±2 kJ/mol)

CC(C)C(=O)C(=O)CC=O < CC(C)C(=O)C(=O)C1CO1 < CC(C)=C(O)C(=O)C1CO1 < CC(C)C(=O)/C([O-])=C1\C[OH+]1
0, 101, 134, 327

OC1=NCC(PCl)C1 < C=NC(O)C/C=P/Cl < C=NC(O)/C=C/PCl < C=N[C@@H]1O[C@H]1CPCl < CN1[C@@H](O)[C@@H]1/C=P/Cl
0, 119, 142, 176, 189

C=C[C@H]1C(=O)CC[C@H]1N < CCC(N)c1ccoc1 < N[C@@H]1CC[C@@H]2OCC=C12 < CCC1OCC=C1C=N < NC1CC=C/C1=C\CO < N=CCCC1C=CCO1 < C=CC1OCC/C1=C\N
0, 9, 50, 53, 54, 76, 87

Cc1n[nH]c(C)c1F < C/C(N)=C(\F)C1=NC1 < CC(=N)/C(F)=C1/CN1 < CC(=N)[C@@]1(F)[C@@H]2CN21
0, 156, 183, 194

C/C=C/c1ccc(C=O)s1 ≈ C=C(C)c1ccc(C=O)s1 < C=CCc1ccc(C=O)s1 < O=Cc1ccc(C2CC2)s1 < C=C/C=C1\CC=C(C=O)S1 < O=CC=C=CC(=S)C1CC1 < O=CC12C=CC(=CCC1)S2 < O=C[C@@H]1C=CC2(S1)[C@H]1C[C@@H]12
0, 0, 24, 43, 88, 227, 235, 242

CC(=O)C(C)(C)S < CC(=S)OC(C)C < CC(=S)C(C)(C)O < C=C(S)C(C)(C)O < C=C(C)C(C)(O)S < CC1(C)OC1(C)S
0, 16, 32, 56, 58, 91